Calculated reaction energies (gas phase, no zero-point energy; closed-shell steps only; ±1.8 kJ/mol)

**C=C1CC=C(F)/C(=C\N)C1C**
  C=C1CC=C(F)[C@@H](C=N)[C@@H]1C   ΔE 17 kJ/mol

**NB1CC=C1Cl**
  C=C/C(Cl)=B\N   ΔE 112 kJ/mol
  C/C=C(/Cl)B=N   ΔE 21 kJ/mol
  N=BC/C=C/Cl   ΔE 29 kJ/mol
  NBCC#CCl   ΔE 83 kJ/mol
  NB1C/C1=C/Cl   ΔE 95 kJ/mol
  NB1C=CC1Cl   ΔE 3 kJ/mol

**C=C/C(=N\N)C(C)N(C)O**
  C/C=C(\N=N)C(C)N(C)O   ΔE 17 kJ/mol